Loss of bromide, calculated (gas phase, electronic energies; relative to separate molecules; products in contact; closed-shell steps only; machine-learned potential, ±0.7 kcal/mol)

(reaction energy, barrier; kcal/mol)
CN(C)CBr.[CH2-][S+](C)C | C[S+](C)C.[Br-].[CH]N(C)C | 0 | 28
CN(C)CBr.[CH2-][S+](C)C | C=NC.CC[S+](C)C.[Br-] | -23 | 33
C[C@]1(Br)[C@H](S)[C@]1(O)CCl | CC12[SH+]C1C2(O)CCl.[Br-] | 53 | 58
CCC(C)(Br)NN | C=C(CC)[NH2+]N.[Br-] | 17 | 79